Computed reactions, easiest found (electronic energies, gas phase; relative to the pair in contact; products in contact; ±0.5 kcal/mol)

Reactant: C=Cc1cccs1.C=[NH2+]
Product: C=CC1=[S+]CC=C1.C=N
Barrier: 18 kcal/mol
Reaction energy: +14 kcal/mol

Reactant: C=Cc1cccs1.C=[NH2+]
Product: C=CC1=[S+]C=CC1.C=N
Barrier: 22 kcal/mol
Reaction energy: +21 kcal/mol

Reactant: C=CC#CC.C=[NH2+]
Product: C=C=C(C=C)C[NH3+]
Barrier: 13 kcal/mol
Reaction energy: -21 kcal/mol

Reactant: C=CC#CC.C=[NH2+]
Product: C=C=C=C(C)[NH2+]C
Barrier: 34 kcal/mol
Reaction energy: -8 kcal/mol

Reactant: C=CC#CC.C=[NH2+]
Product: CC=C=C(C)C=[NH2+]
Barrier: 35 kcal/mol
Reaction energy: -38 kcal/mol

Reactant: C=CCOC.C=[NH2+]
Product: C[NH2+]C/C=C\OC
Barrier: 23 kcal/mol
Reaction energy: -23 kcal/mol

Reactant: C=CCOC.C=[NH2+]
Product: COCC1CC[NH2+]1
Barrier: 25 kcal/mol
Reaction energy: -19 kcal/mol

Reactant: C=CCOC.C=[NH2+]
Product: COCCCC=[NH2+]
Barrier: 29 kcal/mol
Reaction energy: -31 kcal/mol

Reactant: C=CCOC.C=[NH2+]
Product: COCC(C)C=[NH2+]
Barrier: 30 kcal/mol
Reaction energy: -28 kcal/mol

Reactant: C=CCOC.C=[NH2+]
Product: C=[NH+]CCCOC
Barrier: 47 kcal/mol
Reaction energy: -21 kcal/mol

Reactant: C=C.C=[NH2+]
Product: CCC=[NH2+]
Barrier: 20 kcal/mol
Reaction energy: -35 kcal/mol

Reactant: C=C.C=[NH2+]
Product: C1C[NH2+]C1
Barrier: 29 kcal/mol
Reaction energy: -24 kcal/mol

Reactant: C=C.C=[NH2+]
Product: C=[NH+]CC
Barrier: 37 kcal/mol
Reaction energy: -27 kcal/mol

Reactant: C=C.C=[NH2+]
Product: C=C[NH2+]C
Barrier: 66 kcal/mol
Reaction energy: -21 kcal/mol

Reactant: C=CC1CC1.C=[NH2+]
Product: NCC[CH+]C1CC1
Barrier: 2 kcal/mol
Reaction energy: +1 kcal/mol

Reactant: C=CC1CC1.C=[NH2+]
Product: C=N.C[CH+]C1CC1
Barrier: 17 kcal/mol
Reaction energy: +13 kcal/mol

Reactant: C=CC1CC1.C=[NH2+]
Product: C=[NH+]C(C)C1CC1
Barrier: 17 kcal/mol
Reaction energy: -23 kcal/mol

Reactant: C=CCC=C.C=[NH2+]
Product: C=C/C=C/CC[NH3+]
Barrier: 6 kcal/mol
Reaction energy: -34 kcal/mol

Reactant: C=CCC=C.C=[NH2+]
Product: C=C/C=C\CC[NH3+]
Barrier: 7 kcal/mol
Reaction energy: -34 kcal/mol

Reactant: C=CCC=C.C=[NH2+]
Product: [CH2+][C@@H]1C[C@H]1CCN
Barrier: 8 kcal/mol
Reaction energy: 0 kcal/mol

Reactant: C=CCC=C.C=[NH2+]
Product: C1C[C@@H]2C[C@@H]2C[NH2+]1
Barrier: 9 kcal/mol
Reaction energy: -39 kcal/mol

Reactant: C=CCC=C.C=[NH2+]
Product: C=CCCCC=[NH2+]
Barrier: 12 kcal/mol
Reaction energy: -35 kcal/mol

Reactant: C=CCC=C.C=[NH2+]
Product: C=CCC(C)C=[NH2+]
Barrier: 18 kcal/mol
Reaction energy: -37 kcal/mol

Reactant: C=CCC=C.C=[NH2+]
Product: C=CCC(C)[NH+]=C
Barrier: 21 kcal/mol
Reaction energy: -30 kcal/mol

Reactant: C=CCC=C.C=[NH2+]
Product: C=CCCC[NH+]=C
Barrier: 37 kcal/mol
Reaction energy: -26 kcal/mol

Reactant: C=CCC=C.C=[NH2+]
Product: C1=CCCC1.C=[NH2+]
Barrier: 43 kcal/mol
Reaction energy: -23 kcal/mol

Reactant: C=Cc1ccc(N)cc1.C[O-]
Product: C=[C-]c1ccc(N)cc1.CO
Barrier: 10 kcal/mol
Reaction energy: +9 kcal/mol

Reactant: C=Cc1ccc(N)cc1.C[O-]
Product: COc1ccc(N)cc1.[CH-]=C
Barrier: 54 kcal/mol
Reaction energy: +37 kcal/mol

Reactant: C=Cc1ccco1.C[O-]
Product: C=Cc1cc[c-]o1.CO
Barrier: 2 kcal/mol
Reaction energy: 0 kcal/mol

Reactant: C=Cc1ccco1.C[O-]
Product: C=Cc1[c-]cco1.CO
Barrier: 4 kcal/mol
Reaction energy: +3 kcal/mol

Reactant: C=Cc1ccco1.C[O-]
Product: C=[C-]c1ccco1.CO
Barrier: 8 kcal/mol
Reaction energy: +7 kcal/mol

Reactant: C=Cc1ccco1.C[O-]
Product: CO.[CH-]=Cc1ccco1
Barrier: 14 kcal/mol
Reaction energy: +12 kcal/mol

Reactant: C=Cc1ccc(Cl)cc1.C[O-]
Product: C=Cc1[c-]cc(Cl)cc1.CO
Barrier: 7 kcal/mol
Reaction energy: +7 kcal/mol

Reactant: C=Cc1ccc(Cl)cc1.C[O-]
Product: CO.[CH-]=Cc1ccc(Cl)cc1
Barrier: 14 kcal/mol
Reaction energy: +13 kcal/mol

Reactant: C=CB(O)O.C=[O+]C
Product: C=[O+]CCCB(O)O
Barrier: 4 kcal/mol
Reaction energy: -21 kcal/mol

Reactant: C=CB(O)O.C=[O+]C
Product: C=[O+]CC(C)B(O)O
Barrier: 5 kcal/mol
Reaction energy: -23 kcal/mol

Reactant: C=CB(O)O.C=[O+]C
Product: C/[O+]=C\CCB(O)O
Barrier: 8 kcal/mol
Reaction energy: -32 kcal/mol

Reactant: C=CB(O)O.C=[O+]C
Product: C/[O+]=C\C(C)B(O)O
Barrier: 8 kcal/mol
Reaction energy: -35 kcal/mol

Reactant: C=CBr.C=[O+]C
Product: COCC[CH+]Br
Barrier: 1 kcal/mol
Reaction energy: 0 kcal/mol

Reactant: C=CBr.C=[O+]C
Product: C=[O+]CC(C)Br
Barrier: 14 kcal/mol
Reaction energy: -19 kcal/mol

Reactant: C=CBr.C=[O+]C
Product: C[O+]1CC(Br)C1
Barrier: 24 kcal/mol
Reaction energy: -13 kcal/mol

Reactant: C=CS(C)=O.C=[O+]C
Product: C=C(COC)[S+](C)O
Barrier: 40 kcal/mol
Reaction energy: -52 kcal/mol